Easiest computed reactions found for OB(O)CS, by partner (gas phase, no zero-point energy; reactants and products apart; closed-shell steps only; ±2 kJ/mol)

barrier and reaction energy in kJ/mol
hydrogen bromide → O[B-]([OH2+])(Br)CS   78   37
phosphaethene → OPCB(O)CS   125   -22
cyclopentadiene → OB(O)CSC1C=CCC1   137   -73
methanethiol → CSB(O)CS.O   148   64
2-methoxybutadiene → CO/C(C)=C/CSCB(O)O   148   -84
isoprene → CC(C)=CCSCB(O)O   163   -87
ethanol → CCOB(O)O.CS   175   -100
acetic acid → C.O=C(O)OB(O)CS   386   0